Computed barriers for different R in [R]c1cc(COC)n[nH]1 ([1,5] hydrogen shift) (gas phase, no zero-point energy; lowest routes found; from a machine-learned potential, ±0.7 kcal/mol)

R = amino: COCc1cc(N)[nH]n1 → COCc1cc(N)n[nH]1

barrier, kcal/mol
COCc1cc(N)[nH]n1 → COCc1cc(N)n[nH]1: 47
COCc1cc[nH]n1 → COCc1ccn[nH]1: 51
C=Cc1cc(COC)n[nH]1 → C=Cc1cc(COC)[nH]n1: 51
COCc1cc(CC(C)=O)[nH]n1 → COCc1cc(CC(C)=O)n[nH]1: 52
COCc1cc(CC#N)[nH]n1 → COCc1cc(CC#N)n[nH]1: 53